Easiest reactions found, calculated (gas phase, electronic energies; products apart; closed-shell steps only)

reaction, barrier, reaction energy (kcal/mol)
BN1CCC(Cl)=C1S -> BC1(Cl)CCN=C1S | 44.2 ± 0.6 | 27.4 ± 0.6
BN1CCC(Cl)=C1S -> BN1CCC(Cl)C1=S | 53.6 ± 0.6 | -8.5 ± 0.6
BN1CCC(Cl)=C1S -> ClC1=C2SBN2CC1.[H][H] | 54.1 ± 0.6 | 19.2 ± 0.6
BN1CCC(Cl)=C1S -> S=C1[NH+]2[BH2-]C1(Cl)CC2 | 56.6 ± 0.6 | 23.6 ± 0.6
BN1CCC(Cl)=C1S -> [BH3-][N+]1=C(S)C(Cl)=CC1 | 67.6 ± 0.6 | 18.9 ± 0.6
BN1CCC(Cl)=C1S -> BN1CC=C(Cl)C1=S.[H][H] | 78.0 ± 0.6 | 22.6 ± 0.6
BN1CCC(Cl)=C1S -> BN1CC=CC1(S)Cl | 83.1 ± 2.1 | 3.5 ± 0.6
BN1CCC(Cl)=C1S -> B/N=C(S)/C(Cl)=C\C | 85.6 ± 0.6 | 14.2 ± 0.6
NCOC(O)C=C=O -> C=O.NC(=O)/C=C/O | 31.0 ± 0.6 | -3.9 ± 0.6
NCOC(O)C=C=O -> NCO/C=C/C(=O)O | 35.4 ± 0.6 | -23.6 ± 0.6
NCOC(O)C=C=O -> NC=O.O=C/C=C/O | 44.0 ± 0.6 | -9.1 ± 0.6
NCOC(O)C=C=O -> NCO.O=C=CC=O | 48.5 ± 0.6 | 7.8 ± 0.6
NCOC(O)C=C=O -> O=C1CC(O)OCN1 | 50.0 ± 0.6 | -32.0 ± 0.6
NCOC(O)C=C=O -> C=C=O.NCOC=O | 56.1 ± 0.6 | -1.3 ± 0.6
NCOC(O)C=C=O -> C=N.O=C=CC(O)O | 56.3 ± 0.6 | 20.4 ± 0.6
NCOC(O)C=C=O -> NCOC=C=C=O.O | 66.3 ± 0.6 | 19.6 ± 0.6
C#C[C@H](O)[C@H](O)S -> C=C=CO.OC=S | 37.7 ± 0.5 | 11.1 ± 0.5
C#C[C@H](O)[C@H](O)S -> C#CC(O)C=S.O | 43.4 ± 0.5 | 15.2 ± 0.5
C#C[C@H](O)[C@H](O)S -> C=C=CO.O=CS | 44.1 ± 0.5 | 10.1 ± 0.5
C#C[C@H](O)[C@H](O)S -> C#CC(O)C=O.S | 52.6 ± 0.5 | 14.1 ± 0.5
C#C[C@H](O)[C@H](O)S -> C=C1O[C@H](S)[C@H]1O | 76.5 ± 0.6 | -7.1 ± 0.5
CC(C)CC(C)CCl -> C=C(C)CC(C)C.Cl | 58.4 ± 0.6 | 16.8 ± 0.6
CC(C)CC(C)CCl -> CC(C)CCC(C)Cl | 75.5 ± 0.6 | -1.6 ± 0.6
CC(C)CC(C)CCl -> C[C@H]1CC[C@H](C)C1.Cl | 75.9 ± 0.6 | 4.1 ± 0.6
CC(C)CC(C)CCl -> C=CCC(C)C.CCl | 112.0 ± 0.6 | 26.3 ± 0.6
CO[C@H]1[C@H](N)[C@]1(C)N -> C=C(N)C(CN)OC | 61.6 ± 0.6 | -11.6 ± 0.6
CCC1CONC=C1O -> C=O.CC/C=C(/O)C=N | 23.6 ± 0.6 | -13.8 ± 0.7
CCC1CONC=C1O -> C=C.OC1=CCONC1 | 62.4 ± 0.6 | 26.4 ± 0.6